Partners for NCC(=O)O: lowest computed barriers found (gas phase, no zero-point energy; reactants and products apart; ±0.02 eV)

barrier and reaction energy in eV
hydrogen sulfide → NCC(O)(O)S   1.73   +0.24
formonitrile oxide → O=C(O)CN/C=N\O   0.88   -1.41
2-methoxybutadiene → C=CC(C)([NH2+]/C=C(\[O-])O)OC   1.70   +0.63
methanol → COC(=O)CN.O   1.86   -0.19
methanethiol → CSC(O)(O)CN   1.84   -0.03